Isomers by computed energy, kJ/mol (electronic energies, gas phase; best shapes found; machine-learned potential)

Cc1[nH]ccc(=O)c1C < C=C1C(=O)CCN=C1C < C=C1C(=O)C[C@H]2N[C@@]12C < C[C@@]12C(=O)C[C@H]3N1[C@]32C < C=CC(=O)CC1N=C1C < C=C(O)C(=C)C1(C)C=N1
0, 85 ± 3, 143 ± 3, 180 ± 3, 248 ± 3, 303 ± 3

---

O=C(O)CCC1=NCCC1 < C=N[C@H]1CC[C@@H](C(=O)O)C1 < C=NC1CCOC(=O)CC1 < C=NC1=CCC(O)(O)CC1 < C=CC(CCC(=O)O)N=C < C=CC1CC=C(O)OCN1
0, 47 ± 3, 98 ± 3, 112 ± 3, 118 ± 3, 189 ± 3

---

CCOC(F)CCl < CCOC(Cl)CF < CCOCC(F)Cl
0, 22 ± 2, 35 ± 2

---

S=C=NCS < [S-][N+]#CCS < SCC1=NS1 < [S-]C12C[SH]1#[N+]2
0, 111 ± 2, 145 ± 1, 202 ± 2

---

COC(=S)NC(=S)C#N < COC(=S)/N=C(/S)C#N < COC1=NC2(S)N=C2S1
0, 49 ± 3, 246 ± 3

---

CN[C@]1(C)[C@H](C)C(=N)CN1C < CN[C@]1(C)[C@H](C)C(N)=CN1C < C/N=C(\C)C(C)/C(N)=C\NC < CCC(C)(NC)N(C)C=C=N
0, 17 ± 3, 44 ± 3, 137 ± 3

---

NC1=C(Br)CC1Cl < NC(/C=C\Br)=C/Cl < C=C(Br)/C(N)=C\Cl
0, 6 ± 2, 9 ± 2

---

CC(Br)C(=N)SCl < C[C@H](Br)[C@@]1(Cl)NS1 ≈ CC(Br)/C(Cl)=[NH+]/[S-] < C[C@H]1N[C@@]1(Cl)SBr
0, 59 ± 2, 59 ± 2, 63 ± 2

---

O=P(O)(O)Oc1ccco1 < C#CCC(=O)OP(=O)(O)O < O=C(OP(=O)(O)O)C1C=C1 < O=P(O)(O)OC1C=C=CO1
0, 53 ± 3, 113 ± 3, 301 ± 3

---

CC(=O)O/C=C/OCC=O < CC(=O)O/C=C/O/C=C/O < C=C(O)O/C=C/OCC=O < CC(=O)O/C=C/[OH+]/C=C\[O-]
0, 37 ± 2, 114 ± 2, 283 ± 2